Isomers, calculated energies in kcal/mol (electronic energies, gas phase; best shapes found; machine-learned potential, ±0.5 kcal/mol)

C[C@@H]1CS[C@@](O)(S)[C@@H]1C < C[C@H](CS)[C@@H](C)C(=O)S < C[C@H](CS)[C@@H](C)C(O)=S
0.0, 0.6, 4.3

COC(=O)OC(=O)CC(=O)O < COC(=O)OC(=O)C=C(O)O < COC(=O)O/C(O)=C\C(=O)O
0.0, 8.3, 13.5